Computed activation energies (gas phase, electronic energies; relative to the pair in contact; machine-learned potential, ±4 kJ/mol)

Reactant: C=[N+]([O-])[O-].COC(=O)c1ccco1
Product: CO/C([O-])=C1\C=CC(C[N+](=O)[O-])O1
Barrier: 59 kJ/mol

Reactant: C=[N+]([O-])[O-].COC(=O)c1ccco1
Product: CO/C([O-])=C1\C=C=CO1.C[N+](=O)[O-]
Barrier: 121 kJ/mol